Computed reactions, easiest found (gas phase, no zero-point energy; ±0.5 kcal/mol)

Reactions of NCC1=C2[C-](Br)[NH+]12
→ N=C(C#CBr)CN: barrier 6.6 kcal/mol   ΔE = -86.9 kcal/mol
→ N=C(Br)C#CCN: barrier 11.7 kcal/mol   ΔE = -93.7 kcal/mol